Reactions found by calculation (electronic energies, gas phase; relative to separate molecules; products apart, ions in contact; closed-shell steps only; from a machine-learned potential)

C/[N:1]=[C:2]1\C[CH:3]=C[CH2:4]C1>>C[NH:1][C@:2]12C[C@H:3]1C=[CH:4]C2
broken C4–H5; formed N1–H5, C2–C3
ΔE 16.8 ± 0.6 kcal/mol, Ea = 63.6 ± 0.6 kcal/mol

C1C[CH:4]=[CH:3]C/[C:2]1=N\[CH3:1]>>C1C[CH2:4][C@@H:3]2C[C@:2]12N=[CH2:1]
broken C1–H5; formed C2–C3, C4–H5
ΔE 12.8 ± 0.6 kcal/mol, Ea = 79.0 ± 0.6 kcal/mol

C/[N:1]=[C:2]1/CC[CH:4]=[CH:3]C1>>C[N:1]1[C@:2]23CC[C@H:4]1[C@@H:3]2C3
formed N1–C4, C2–C3
ΔE 72.5 ± 0.6 kcal/mol, Ea = 83.4 ± 2.1 kcal/mol

---

CC(/C=C(/C(C)O)[NH2:2])=[CH:1]\C>>C/C(=C/C(C(C)O)=[NH:2])[CH2:1]C
broken N2–H3; formed C1–H3
ΔE -3.4 ± 0.7 kcal/mol, Ea = 28.3 ± 0.7 kcal/mol

CC(/C=[C:2](\N)C(C)O)=[CH:1]\C>>CC1=C[C@@:2](N)([C@H](C)O)[C@@H:1]1C
formed C1–C2
ΔE 8.9 ± 0.7 kcal/mol, Ea = 50.9 ± 0.7 kcal/mol

---

NO[C@]1([NH:1]N)CC[CH2:2][C@H:3]1[Cl:4]>>NOC1([NH2+:1]N)CC[CH:2]=[CH:3]1.[Cl-:4]
broken C2–H5, C3–Cl4; formed N1–H5
ΔE 3.8 ± 0.7 kcal/mol, Ea = 60.3 ± 0.7 kcal/mol

NO[C@:2]1([NH:1]N)CCC[C@H:3]1Cl>>NO/[C:2](CCC[CH2:3]Cl)=[N:1]\N
broken N1–H4, C2–C3; formed C3–H4
ΔE 7.4 ± 0.7 kcal/mol, Ea = 90.1 ± 0.7 kcal/mol

---

CO[P:1](OC)(OCc1ccc(Cl)cc1)=[O:2].[SiH4:3]>>CO[PH:1](OC)(OCc1ccc(Cl)cc1)[O:2][SiH3:3]
broken Si3–H4; formed P1–H4, O2–Si3
ΔE 0.5 ± 1.1 kcal/mol, Ea = 33.0 ± 1.1 kcal/mol

---

C[C@:1]1([CH2:2]F)[C@@H](N=O)[O:3]1>>C/[C:1](C(N=O)[OH:3])=[CH:2]\F
broken C1–O3, C2–H4; formed O3–H4
ΔE -13.9 ± 0.6 kcal/mol, Ea = 61.6 ± 0.6 kcal/mol

C[C@@]1(CF)O[C@@H:1]1N=[O:2]>>CC1(CF)O/[C:1]1=N/[OH:2]
broken C1–H3; formed O2–H3
ΔE -6.9 ± 0.6 kcal/mol, Ea = 62.2 ± 0.6 kcal/mol

O=N[C@@H]1[C@@:2](CF)([CH3:1])[O:3]1>>O=NC([C:2](CF)=[CH2:1])[OH:3]
broken C1–H4, C2–O3; formed O3–H4
ΔE -10.6 ± 0.6 kcal/mol, Ea = 64.8 ± 0.6 kcal/mol

C[C@:1]1([CH2:2]F)[C@@H](N=O)[O:3]1>>C/[C:1](C(N=O)[OH:3])=[CH:2]/F
broken C1–O3, C2–H4; formed O3–H4
ΔE -10.9 ± 0.6 kcal/mol, Ea = 67.2 ± 0.7 kcal/mol

C[C@:1]1([CH2:2][F:3])[C@@H](N=O)[O:4]1>>C[C@:1]1([F:3])[C@@H](N=O)[O:4][CH2:2]1
broken C1–O4, C2–F3; formed C1–F3, C2–O4
ΔE -2.2 ± 0.6 kcal/mol, Ea = 70.6 ± 0.6 kcal/mol

---

Br[C:4]#C[N:3]1CO[CH:2]1[CH3:1]>>Br[CH:4]=C=[N:3]CO[CH:2]=[CH2:1]
broken C1–H5, C2–N3; formed C4–H5
ΔE -20.2 ± 0.6 kcal/mol, Ea = 36.7 ± 0.6 kcal/mol

C[CH:1]1[O:2][CH2:3][N:4]1C#CBr>>C/[CH:1]=[N:4]\C#CBr.[O:2]=[CH2:3]
broken C1–O2, C3–N4
ΔE 3.4 ± 0.6 kcal/mol, Ea = 41.6 ± 0.6 kcal/mol

C[CH:1]1[O:2][CH2:3][N:4]1C#CBr>>BrC#C[N:4]=[CH2:3].C[CH:1]=[O:2]
broken C1–N4, O2–C3
ΔE 1.5 ± 0.6 kcal/mol, Ea = 41.9 ± 0.6 kcal/mol

C[CH:1]1[O:2][CH2:3][N:4]1C#CBr>>C/[CH:1]=[N:4]/C#CBr.[O:2]=[CH2:3]
broken C1–O2, C3–N4
ΔE 3.1 ± 0.6 kcal/mol, Ea = 46.2 ± 0.6 kcal/mol